Computed reactions, easiest found (electronic energies, gas phase; relative to separate molecules; machine-learned potential, ±0.5 kcal/mol)

C=C/C=C/OC.CC#CC1=CCC1

| product | barrier (kcal/mol) | reaction energy (kcal/mol) | kind |
|---|---|---|---|
| C=C[C@@H]1[C@@H]2CCC2=C=C(C)[C@H]1OC | 38.3 | -11.4 | [4+2] cycloaddition |

* * *

C=C/C=C/OC.O=C(O)C1=CCC1

| product | barrier (kcal/mol) | reaction energy (kcal/mol) | kind |
|---|---|---|---|
| CO[C@@H]1C=CC[C@@H]2CC[C@@]21C(=O)O | 15.6 | -41.9 | [4+2] cycloaddition |
| CO[C@@H]1C=CC[C@]2(C(=O)O)CC[C@H]12 | 18.9 | -42.3 | [4+2] cycloaddition |
| CO[C@@H]1C=CCO[C@]1(O)C1=CCC1 | 43.1 | -0.7 | [4+2] cycloaddition |

* * *

C1=C(C2CC2)CC1.C=C/C=C/OC

| product | barrier (kcal/mol) | reaction energy (kcal/mol) | kind |
|---|---|---|---|
| CO[C@@H]1C=CC[C@@H]2CC[C@@]21C1CC1 | 25.4 | -40.2 | [4+2] cycloaddition |

* * *

C=C/C=C/OC.C=CCC1=CCC1

| product | barrier (kcal/mol) | reaction energy (kcal/mol) | kind |
|---|---|---|---|
| C=CC[C@@]12CC=C[C@@H](OC)[C@@H]1CC2 | 24.8 | -41.6 | [4+2] cycloaddition |
| C=CC[C@@]1([C@H](C=C)COC)C=CC1 | 43.4 | -13.3 | addition |